Ring opening, calculated (electronic energies, gas phase; ±0.5 kcal/mol)

(barrier, reaction energy; kcal/mol)
CO[C@]1(S)N=C(F)[C@@H]1O | CO/C(S)=N\C(F)=C\O | 34.3 | -5.0
FC1=C(F)C(Cl)C1 | C=C(F)/C(F)=C/Cl | 32.4 | -8.8
CC1(C(=O)Cl)CC=N1 | C=C/N=C(/C)C(=O)Cl | 31.5 | -3.3
C[C@H]1N[C@@H](C)S1 | C/C=[NH+]/C(C)[S-] | 27.6 | +17.5
CC(=O)C1=C2[C@H]1[C@H]2F | CC(=O)C1=CC/1=C\F | 43.5 | -19.3
CB[C@H]1N[C@@]1(C)N | C/[BH-]=C/NC(C)=[NH2+] | 15.7 | -6.9